Computed barriers for different R in [R]C=CC=C (ring closure (ring of 4)) (gas phase, electronic energies; lowest routes found; machine-learned potential)

R = 4-pyridyl: C=C/C=C/c1ccncc1 → C1=CC(c2ccncc2)C1

barrier, reaction energy (eV)
- carboxymethyl  1.97 ± 0.01  0.47 ± 0.01
- isopropyl  1.98 ± 0.01  0.50 ± 0.01
- difluoromethyl  2.01 ± 0.02  0.42 ± 0.02
- ethynyl  1.94 ± 0.01  0.63 ± 0.01
- propynyl  1.94 ± 0.01  0.65 ± 0.01
- chloro  1.79 ± 0.02  0.43 ± 0.02
- cyano  1.95 ± 0.02  0.56 ± 0.02
- dimethylphosphino  1.91 ± 0.02  0.54 ± 0.02
- cyanomethyl  2.01 ± 0.02  0.47 ± 0.02
- chloromethyl  1.99 ± 0.02  0.46 ± 0.02
- methoxymethyl  1.97 ± 0.01  0.48 ± 0.01
- propargyl  2.02 ± 0.01  0.49 ± 0.01
- ethyl  1.99 ± 0.01  0.52 ± 0.01
- aminomethyl  2.00 ± 0.02  0.51 ± 0.02
- trifluoromethyl  2.00 ± 0.03  0.39 ± 0.02
- dihydroxyboryl  2.03 ± 0.02  0.51 ± 0.02
- acetamido  1.79 ± 0.02  0.63 ± 0.02
- methoxy  1.79 ± 0.01  0.64 ± 0.01
- trimethylsilyl  2.05 ± 0.03  0.57 ± 0.02
- fluoro  1.74 ± 0.02  0.41 ± 0.02
- 4-pyridyl  1.89 ± 0.03  0.61 ± 0.03
- H  2.03 ± 0.03  0.50 ± 0.01
- dimethylamino  1.73 ± 0.02  0.73 ± 0.02
- methylthio  1.84 ± 0.02  0.59 ± 0.02
- allyl  1.99 ± 0.01  0.52 ± 0.01